Calculated start, saddle point and product (gas phase, electronic energies; ±0.6 kcal/mol)

COC(=O)CPc1ccc(N)cc1 → COC1(O)CP1c1ccc(N)cc1

Reactant (Å):
P 2.721 0.509 -0.486
C 2.069 2.088 0.265
C 1.189 -0.454 -0.661
C 0.487 -0.400 -1.868
C -0.710 -1.078 -2.038
C -1.233 -1.855 -1.001
N -2.462 -2.494 -1.143
C -0.530 -1.932 0.203
C 0.658 -1.236 0.371
C 0.996 1.824 1.274
O 1.176 1.371 2.378
O -0.218 2.105 0.777
C -1.308 1.741 1.632
H 3.134 -0.063 0.737
H 2.914 2.575 0.747
H 1.694 2.720 -0.537
H 0.882 0.184 -2.690
H -1.243 -1.010 -2.977
H -2.726 -2.696 -2.092
H -2.590 -3.293 -0.544
H -0.922 -2.532 1.014
H 1.175 -1.292 1.320
H -2.203 2.052 1.106
H -1.311 0.666 1.790
H -1.226 2.247 2.589

Transition state (Å), 53.4 kcal/mol above it:
P 2.712 0.306 -0.274
C 2.065 2.126 -0.168
C 1.097 -0.522 -0.560
C 0.351 -0.314 -1.730
C -0.855 -0.959 -1.957
C -1.355 -1.877 -1.028
N -2.593 -2.498 -1.235
C -0.620 -2.115 0.132
C 0.577 -1.441 0.359
C 1.191 1.950 0.956
O 1.600 1.594 2.152
O -0.082 2.107 0.796
C -0.966 1.577 1.813
H 2.420 1.068 1.952
H 2.951 2.700 0.087
H 1.543 2.512 -1.038
H 0.734 0.362 -2.486
H -1.407 -0.772 -2.870
H -2.846 -2.581 -2.205
H -2.683 -3.385 -0.767
H -0.991 -2.823 0.863
H 1.126 -1.634 1.272
H -1.963 1.752 1.428
H -0.776 0.514 1.927
H -0.811 2.103 2.750

Product (Å), at +31.0 kcal/mol:
P 2.122 0.277 0.554
C 2.276 1.824 -0.481
C 0.690 -0.596 -0.152
C -0.225 -0.120 -1.097
C -1.276 -0.910 -1.536
C -1.451 -2.208 -1.047
N -2.543 -2.976 -1.446
C -0.543 -2.694 -0.107
C 0.508 -1.899 0.326
C 1.513 2.046 0.762
O 2.176 2.797 1.729
O 0.187 2.364 0.583
C -0.632 1.999 1.682
H 2.094 2.350 2.574
H 3.270 2.244 -0.515
H 1.717 1.859 -1.406
H -0.136 0.883 -1.485
H -1.974 -0.518 -2.264
H -2.919 -2.735 -2.348
H -2.412 -3.969 -1.352
H -0.661 -3.697 0.285
H 1.206 -2.302 1.050
H -1.652 2.248 1.407
H -0.555 0.926 1.873
H -0.358 2.556 2.579

Changing bonds at start, saddle and product (Å; atoms numbered as listed): P1–H14 1.41, 2.37, 2.90; P1–C10 2.79, 2.55, 1.88; O11–H14 2.93, 1.00, 0.96


C[C@@H](F)[C@@](C)(O)P → CC(=O)C(C)F.P

Reactant (Å):
C 0.623 -0.221 1.931
C 0.547 0.560 0.642
F 1.857 0.910 0.300
C -0.074 -0.177 -0.542
C 0.229 0.558 -1.841
O 0.489 -1.485 -0.555
P -1.938 -0.365 -0.415
H 1.159 -1.153 1.766
H 1.154 0.372 2.671
H -0.369 -0.447 2.316
H 0.009 1.499 0.777
H -0.126 1.586 -1.797
H -0.265 0.064 -2.679
H 1.302 0.566 -2.011
H 0.250 -1.906 -1.383
H -2.034 -0.658 0.960
H -2.255 1.003 -0.249

Transition state (Å), 56.3 kcal/mol above it:
C 0.712 -0.143 1.942
C 0.686 0.656 0.665
F 2.004 1.012 0.363
C 0.152 -0.095 -0.561
C 0.411 0.663 -1.852
O 0.405 -1.412 -0.600
P -1.743 -0.537 -0.437
H 1.193 -1.100 1.763
H 1.263 0.414 2.696
H -0.294 -0.318 2.317
H 0.145 1.597 0.785
H 0.088 1.703 -1.789
H -0.099 0.172 -2.679
H 1.482 0.639 -2.046
H -1.001 -1.712 -1.053
H -1.838 -0.973 0.887
H -3.004 0.140 -0.508

Product (Å), at +6.1 kcal/mol:
C 1.279 -0.080 1.825
C 0.762 0.687 0.632
F 1.626 1.741 0.348
C 0.618 -0.199 -0.595
C 1.285 0.241 -1.863
O -0.046 -1.209 -0.510
P -2.993 -0.011 -0.158
H 2.271 -0.474 1.616
H 1.331 0.573 2.693
H 0.606 -0.908 2.033
H -0.219 1.121 0.834
H 0.905 1.221 -2.151
H 1.089 -0.488 -2.642
H 2.355 0.357 -1.702
H -3.010 -0.931 -1.225
H -2.899 -1.012 0.831
H -4.400 0.077 -0.076

Bond lengths, start to saddle to product (Å; atoms in order): C4–P7 1.88, 1.95, 3.64; O6–H15 0.96, 1.51, 3.06; P7–H15 2.85, 1.52, 1.41


C/C=C(\C=N)CC(C)Br → C=C/C(=C\N)CC(C)Br ([1,5] hydrogen shift)

Reactant (Å):
C -0.981 1.669 2.035
C -0.602 0.350 1.449
C 0.349 0.087 0.535
C 1.243 1.100 -0.049
N 1.508 2.220 0.509
C 0.525 -1.327 0.023
C -0.490 -1.665 -1.062
C -0.378 -0.823 -2.314
Br -0.270 -3.554 -1.548
H -0.465 1.824 2.985
H -0.700 2.494 1.390
H -2.051 1.694 2.236
H -1.172 -0.506 1.800
H 1.702 0.811 -0.999
H 2.154 2.750 -0.071
H 0.410 -2.032 0.845
H 1.530 -1.467 -0.380
H -1.495 -1.615 -0.652
H -1.117 -1.125 -3.051
H -0.547 0.225 -2.066
H 0.612 -0.926 -2.758

Transition state (Å), 29.1 kcal/mol above it:
C -0.863 1.723 1.821
C -0.708 0.439 1.239
C 0.452 0.015 0.603
C 1.353 1.010 0.178
N 1.301 2.255 0.621
C 0.598 -1.384 0.051
C -0.524 -1.774 -0.905
C -0.612 -0.908 -2.142
Br -0.240 -3.638 -1.451
H -0.174 1.983 2.622
H 0.057 2.393 1.056
H -1.881 2.037 2.026
H -1.587 -0.191 1.133
H 2.021 0.758 -0.642
H 1.762 2.906 -0.007
H 0.635 -2.110 0.863
H 1.547 -1.464 -0.484
H -1.479 -1.808 -0.388
H -1.407 -1.249 -2.799
H -0.817 0.122 -1.848
H 0.328 -0.933 -2.693

Product (Å), at -0.6 kcal/mol:
C -0.971 1.254 2.371
C -0.847 0.328 1.409
C 0.308 0.095 0.543
C 1.165 1.059 0.148
N 1.148 2.398 0.511
C 0.494 -1.309 0.021
C -0.507 -1.653 -1.077
C -0.321 -0.858 -2.349
Br -0.334 -3.564 -1.497
H -0.163 1.920 2.642
H 0.255 2.736 0.836
H -1.878 1.319 2.953
H -1.682 -0.352 1.265
H 1.987 0.789 -0.502
H 1.564 3.010 -0.169
H 0.386 -2.029 0.834
H 1.502 -1.430 -0.382
H -1.528 -1.565 -0.711
H -1.043 -1.156 -3.105
H -0.452 0.203 -2.135
H 0.681 -1.010 -2.749

Changing bonds at start, saddle and product (Å; atoms numbered as listed): C1–H11 1.09, 1.37, 2.46; N5–H11 2.39, 1.33, 1.01